Calculated relative energies of isomers, kcal/mol (gas phase, no zero-point energy; best shapes found; machine-learned potential)

Sc1cncs1  0.0
S=C1C=NCS1  6.0 ± 0.4
S=C1CN=CS1  7.0 ± 0.4
S=C=C/N=C\S  39.3 ± 0.4

C[C@H]1NSCN[C@@]1(C)O  0.0
CC(=N)C(C)(O)NCS  3.1 ± 0.7
CC(=N)C(C)(O)[NH2+]C[S-]  17.1 ± 0.7

CCN(C)C1=C(C)NO1  0.0
C=C=C(ON)N(C)CC  12.3 ± 0.6
C=C/C(O[NH-])=[N+](\C)CC  19.0 ± 0.6

C=C/C(N)=N/N  0.0
C=CC(=N)NN  5.6 ± 0.4
C=C=C(N)NN  31.8 ± 0.4
C=C=C([NH-])[NH2+]N  70.2 ± 0.4
C=C=C([NH3+])[N-]N  72.8 ± 0.4

COCc1cncs1  0.0
C=C1C=NC(OC)S1  13.1 ± 0.6
CO/C=C1\C=NCS1  15.5 ± 0.6
C1=NCSC12COC2  21.2 ± 0.6
COCC=C=NC=S  44.9 ± 0.6

C[C@H]1S[C@@H](N)C=C1/C=C/O  0.0
CC(S)C(=C\C=N)/C=C/O  18.1 ± 0.7
C[C@H]1S[C@H]2N[C@H]2[C@@H]1/C=C/O  20.3 ± 0.7

C[C+](C)CCl  0.0
CC1CC[Cl+]1  3.6 ± 0.3
C[CH+]CCCl  10.0 ± 0.3
CCC[CH+]Cl  10.2 ± 0.3

[SiH3]N1CCCC1  0.0
[CH2-][N+](=[SiH2])CCC  42.5 ± 0.4
[SiH3][NH+]1C[CH-]CC1  76.3 ± 0.4

C[C@H](C=O)[C@@](C)(Br)C=O  0.0
C=C(CO)C(C)(Br)C=O  11.5 ± 0.6
C[C@](Br)(C=O)[C@@]1(C)CO1  18.0 ± 0.6

C#C/C=C1/O[C@H]2C[C@]1(C)CN2  0.0
C#CC(C)C1=C(C)CN=CO1  4.5 ± 0.8
C#CC(CC=N)C(=O)C(=C)C  10.7 ± 0.8
C#C[C@H]1C[C@H]2NCC(C)=C1O2  30.4 ± 0.8